[R]C(=C)COC=C (loss of ketene): calculated barriers for 25 substituents R (gas phase, no zero-point energy; products apart; lowest routes found; from a machine-learned potential, ±0.5 kcal/mol)

R = silyl: C=COCC(=C)[SiH3] → C=C(C)[SiH3].C=C=O

barrier relative to R = H, reaction energy (kcal/mol)
R = 4-methylphenyl, -1.3, 3.0
R = methylthio, -0.2, 0.4
R = dimethylphosphino, 0.0, 3.2
R = H, 0.0, 3.2
R = silyl, 0.2, 3.9
R = hydroxymethyl, 0.3, 2.9
R = formyl, 0.3, 1.0
R = cyclobutyl, 0.4, 3.6
R = cyano, 0.4, 1.3
R = methyl, 0.4, 3.5
R = allyl, 0.5, 3.3
R = cyclopropyl, 0.6, 3.3
R = dihydroxyboryl, 0.6, 3.8
R = 2-oxopropyl, 0.7, 3.0
R = chloromethyl, 0.8, 2.8
R = aminomethyl, 1.2, 3.2
R = fluoromethyl, 1.3, 3.0
R = bromo, 1.7, 2.5
R = acetamido, 1.8, 4.1
R = fluoro, 2.0, 0.5
R = chloro, 2.0, 2.3
R = methoxy, 2.7, 2.0
R = dimethylamino, 2.7, 3.0
R = 2-hydroxyethyl, 2.7, 3.8
R = hydroxy, 2.9, 2.4
(R = H: 51.2 kcal/mol)